Calculated reaction energies (gas phase, electronic energies; products apart, ions in contact; machine-learned potential)

reaction, reaction energy (kcal/mol)
FC1=CCC1Cl -> C=C/C(F)=C/Cl | -7.8 ± 0.4
FC1=CCC1Cl -> F[C@]1(Cl)[C@H]2C[C@H]21 | +17.7 ± 0.4
FC1=CCC1Cl -> Cl.FC1=CC=C1 | +55.7 ± 0.4
FC1=CCC1Cl -> FC(Cl)C1=CC1 | +27.5 ± 0.4
FC1=CCC1Cl -> F/C=C1/CC1Cl | +15.0 ± 0.4
NC(N)CN(S)NS -> NC(N)C/N=[NH+]/[S-].S | +3.6 ± 0.6
NC(N)CN(S)NS -> NC(N)C[NH+]([S-])NS | +6.9 ± 0.6
NC(N)CN(S)NS -> NC(N)C[NH+](S)N[S-] | +25.1 ± 0.6
NC(N)CN(S)NS -> NC(N)C[N+](N)=S.[SH-] | +21.2 ± 2.1
NC(N)CN(S)NS -> N.N=CCN(S)NS | +17.0 ± 0.6